Loss of hydrogen chloride: 12 computed examples (gas phase, electronic energies; products apart; closed-shell steps only; ±0.7 kcal/mol)

(reaction energy; kcal/mol)
O[C@@]12C[C@@H](O[C@@]1(S)Cl)[C@H]2Br | Cl.O[C@@]12C[C@@H](OC1=S)[C@H]2Br | -0.8
N/C=C(/C=O)C(F)(Cl)C(=O)O | Cl.N=C/C(C=O)=C(/F)C(=O)O | +24.4
CCC1(Cl)CCN1C | CCC1=CCN1C.Cl | +27.7
CCC(CO)(CO)PC(N)Cl | CCC(CO)(CO)PC=N.Cl | +20.2
NCCO/C(Cl)=N\F | Cl.F/N=C1/NCCO1 | -8.5
C[C@@H](O)C1=C[C@@H]1Cl | CC(O)=C1C=C1.Cl | +28.6
Cl/C=C/C1(Cl)CN=CCCO1 | Cl.ClC=C=C1CN=CCCO1 | +33.9
CC(Cl)(C=N)C1=CCCN1S | C=C(C=N)C1=CCCN1S.Cl | +13.8
CC1C(N)=C1NC(=S)Cl | CC1C2=C1NC(=S)N2.Cl | +14.8
CN[C@@](O)(CCCl)C[C@H](C)[SiH3] | C=C[C@@](O)(C[C@H](C)[SiH3])NC.Cl | +18.4
O=C1OOCC1Cl | Cl.O=c1ccoo1 | +2.8
ClC[C@@H]1C[C@H]2O[C@@]2(Br)O1 | C=C1C[C@H]2O[C@@]2(Br)O1.Cl | +16.4